Calculated reactions, lowest barriers found (gas phase, electronic energies; products apart; from a machine-learned potential, ±0.6 kcal/mol)

Reactant: O=C1C(Cl)OCN1CO
Product: C=O.OC1=NCOC1Cl
Barrier: 31 kcal/mol
Reaction energy: +28 kcal/mol

Reactant: O=C1C(Cl)OCN1CO
Product: C=O.O=C1NCOC1Cl
Barrier: 63 kcal/mol
Reaction energy: +21 kcal/mol

Reactant: O=C1C(Cl)OCN1CO
Product: OCOC1=NCOC1Cl
Barrier: 65 kcal/mol
Reaction energy: +10 kcal/mol

Reactant: O=C1C(Cl)OCN1CO
Product: C=NCOC(Cl)C(=O)O
Barrier: 67 kcal/mol
Reaction energy: +17 kcal/mol

Reactant: O=C1C(Cl)OCN1CO
Product: O=CC(Cl)O/C=N/CO
Barrier: 90 kcal/mol
Reaction energy: +26 kcal/mol

Reactant: C/C(=C/CS)C(O)(F)F
Product: C/C(=C/CS)C(=O)F.F
Barrier: 41 kcal/mol
Reaction energy: +2 kcal/mol

Reactant: C/C(=C/CS)C(O)(F)F
Product: CC1(CCS)OC1(F)F
Barrier: 65 kcal/mol
Reaction energy: +15 kcal/mol